[R]C=C with phosphaethene (addition): computed barriers for 5 substituents R (gas phase, electronic energies; relative to separate molecules; lowest routes found; machine-learned potential)

R = tert-butyl: C=CC(C)(C)C.C=P → C=PC(C)C(C)(C)C

barrier, kcal/mol
C=C.C=P → C=PCC: 29.7 ± 0.3
C=CCO.C=P → C=PC(C)CO: 30.7 ± 0.5
C=CCc1ccccc1.C=P → C=PC(C)Cc1ccccc1: 34.2 ± 0.8
C=CBr.C=P → C=PC(C)Br: 33.1 ± 0.4
C=CC(C)(C)C.C=P → C=PC(C)C(C)(C)C: 30.2 ± 0.6